Calculated reactions and barriers (gas phase, electronic energies; products apart; ±0.7 kcal/mol)

CCC1=C(Cl)[CH2:1][NH:2][CH:3](CC)[O:4]1>>CCC(C(Cl)=[CH2:1])=[O:4].CC[CH:3]=[NH:2]
broken C1–N2, C3–O4
Ea = 36.9 kcal/mol, ΔE = 22.4 kcal/mol

CCC1=[C:1](Cl)C[NH:2][CH:3](CC)[O:4]1>>CCC([CH:1](Cl)C/[N:2]=[CH:3]/CC)=[O:4]
broken N2–H5, C3–O4; formed C1–H5
Ea = 51.8 kcal/mol, ΔE = 1.6 kcal/mol

CCC1=[C:1](Cl)C[NH:2][CH:3](CC)[O:4]1>>CCC([CH:1](Cl)C/[N:2]=[CH:3]\CC)=[O:4]
broken N2–H5, C3–O4; formed C1–H5
Ea = 56.9 kcal/mol, ΔE = 5.3 kcal/mol

CCC1=C(Cl)C[NH:1][CH:2]([CH2:3]C)O1>>CC/C(O/[CH:2]=[CH:3]/C)=C(\Cl)C[NH2:1]
broken N1–C2, C3–H4; formed N1–H4
Ea = 83.6 kcal/mol, ΔE = 24.7 kcal/mol

CC/C(C#[C:1]C#N)=C/C(C)[NH2:2]>>CCC1=CC(C)[NH2+:2][C:1](C#N)=[C-]1
formed C1–N2
Ea = 33.5 kcal/mol, ΔE = 32.2 kcal/mol

CC/C(C#[C:1]C#N)=C/[CH:2](C)N>>CCC(=C=[CH:1]C#N)/C=[C:2](\C)N
broken C2–H3; formed C1–H3
Ea = 46.2 kcal/mol, ΔE = -4.9 kcal/mol

CC[CH2:4][CH:3](C)[O:2]C(N)=[CH2:1]>>CC/[CH:4]=[CH:3]/C.NC([CH3:1])=[O:2]
broken O2–C3, C4–H5; formed C1–H5
Ea = 40.0 kcal/mol, ΔE = -7.3 kcal/mol

CC[CH2:4][CH:3](C)[O:2]C(N)=[CH2:1]>>CC/[CH:4]=[CH:3]\C.NC([CH3:1])=[O:2]
broken O2–C3, C4–H5; formed C1–H5
Ea = 40.3 kcal/mol, ΔE = -6.2 kcal/mol

CCC[CH:3]([O:2]C(N)=[CH2:1])[CH3:4]>>CCC[CH:3]=[CH2:4].NC([CH3:1])=[O:2]
broken O2–C3, C4–H5; formed C1–H5
Ea = 40.5 kcal/mol, ΔE = -5.2 kcal/mol

CCCC(C)OC(=[CH2:1])[NH2:2]>>CCCC(C)OC([CH3:1])=[NH:2]
broken N2–H3; formed C1–H3
Ea = 57.9 kcal/mol, ΔE = -12.9 kcal/mol

C=[C:1]([NH2:2])[O:3]C(C)CCC>>C=[C:1]=[NH:2].CCCC(C)[OH:3]
broken C1–O3, N2–H4; formed O3–H4
Ea = 60.5 kcal/mol, ΔE = 26.9 kcal/mol

C=C(N)[O:1][CH:2](C)[CH2:3]CC>>C=C(N)[OH:1].CC/[CH:3]=[CH:2]/C
broken O1–C2, C3–H4; formed O1–H4
Ea = 63.9 kcal/mol, ΔE = 16.4 kcal/mol